Calculated start, saddle point and product (electronic energies, gas phase; ±0.4 kcal/mol)

S=C(Br)C1=CC1 → S=C=C1CC1Br ([1,3] shift of a group)

Start (Å)
S -2.11 -0.37 -1.92
C -1.33 -0.58 -0.52
Br -1.98 -1.73 0.86
C -0.10 0.06 -0.16
C 0.81 0.94 -0.45
C 1.01 0.19 0.84
H 1.18 1.70 -1.11
H 1.76 -0.59 0.88
H 0.82 0.70 1.78

Saddle point (Å), 38.9 kcal/mol above the start
S -1.87 -1.57 -1.93
C -0.90 -0.74 -1.10
Br -2.04 0.44 1.29
C 0.18 -0.08 -0.62
C 0.45 1.06 0.01
C 1.13 -0.11 0.58
H 0.20 2.11 0.09
H 2.17 -0.31 0.35
H 0.73 -0.48 1.52

Product (Å), -11.5 kcal/mol from the start
S -1.51 -1.71 -2.46
C -0.75 -0.91 -1.35
Br -1.40 1.34 1.67
C -0.14 -0.26 -0.42
C -0.04 0.96 0.38
C 0.91 -0.17 0.63
H 0.31 1.87 -0.09
H 1.94 -0.05 0.31
H 0.75 -0.76 1.52

Changing bonds at start, saddle and product (Å; atoms numbered as listed): C2-Br3 1.91, 2.90, 3.82; Br3-C5 4.08, 2.88, 1.92